Ring opening, calculated barrier and reaction energy (electronic energies, gas phase; machine-learned potential)

(barrier, reaction energy; kJ/mol)
NC1=CON1S | N/C(C=O)=N\S | 25 ± 2 | -307 ± 2
ClC1CC2=C1OC2 | C=C1CO/C1=C\Cl | 101 ± 2 | -211 ± 2
N=C=C1CO1 | C=C([O-])C#[NH+] | 114 ± 8 | -46 ± 2
CCNC1=C(C)NC1 | C=C(NCC)C(C)=N | 125 ± 2 | -99 ± 2
CC1=C(O)N2N(N)SC12F | CC1=C(F)SN(N)N=C1O | 132 ± 9 | -136 ± 3
OCC1=C=C(Cl)CC=C1 | C=C/C=C(\C#CCl)CO | 133 ± 3 | -12 ± 3
CC1(CC2(N)CC2)CC=N1 | C=C/N=C(\C)CC1(N)CC1 | 150 ± 3 | -21 ± 3
CC1=C(N=C=O)CC1 | C=C(C)C(=C)N=C=O | 159 ± 2 | -24 ± 2
C=C1OS1 | C=C=S=O | 165 ± 1 | -19 ± 1
O=N[C@@H]1CC[C@@H]1C(=O)Cl | O=[N+]=CCC/C=C(/[O-])Cl | 176 ± 9 | 117 ± 9